Computed reactions and barriers (gas phase, electronic energies; products apart; closed-shell steps only; machine-learned potential, ±2 kJ/mol)

CC1=N[CH2:1][CH2:2][CH2:3][CH:4]1N>>C/C(N=[CH2:1])=[CH:4]\N.[CH2:2]=[CH2:3]
broken C1-C2, C3-C4
ΔE 192 kJ/mol, barrier 257 kJ/mol

CC1=N[CH2:1]CC[CH:2]1[NH2:3]>>CC1=[CH:2]CC[CH:1]=N1.[NH3:3]
broken C1-H4, C2-N3; formed N3-H4
ΔE 52 kJ/mol, barrier 258 kJ/mol

NC1CCC[N:2]=C1[CH3:1]>>NC1CCC[NH:2]C1=[CH2:1]
broken C1-H3; formed N2-H3
ΔE 16 kJ/mol, barrier 272 kJ/mol

C[C:1]1=[N:2]CCCC1[NH2:3]>>C[C@@:1]12[C@@H](CCC[NH:2]1)[NH:3]2
broken N3-H4; formed C1-N3, N2-H4
ΔE 63 kJ/mol, barrier 306 kJ/mol

C[C:1]1=N[CH2:2][CH2:3][CH2:4]C1N>>C[C@@H:1](N=[CH2:2])[C@H](N)[CH:4]=[CH2:3]
broken C2-C3, C4-H5; formed C1-H5
ΔE 102 kJ/mol, barrier 397 kJ/mol

CC1=NCC[CH2:1][CH:2]1[NH2:3]>>C/C(=N/CC[CH3:1])[CH:2]=[NH:3]
broken C1-C2, N3-H4; formed C1-H4
ΔE 68 kJ/mol, barrier 445 kJ/mol